Easiest reactions found, calculated (gas phase, electronic energies; products apart; closed-shell steps only)

**C[Si]1(CN)CCN1**
1. C=C.C[Si](=N)CN; activation energy 2.40 ± 0.02 eV   ΔE = 1.94 ± 0.02 eV
2. [CH2-][Si]1(CN)CC[NH2+]1; activation energy 2.72 ± 0.02 eV   ΔE = 1.73 ± 0.02 eV
3. C[Si]1(N)CCCN1; activation energy 2.77 ± 0.02 eV   ΔE = -1.88 ± 0.02 eV
4. C=N.C=[Si](C)CN; activation energy 3.02 ± 0.02 eV   ΔE = 2.76 ± 0.02 eV
5. C=N.CC/[NH+]=[Si-]/C; activation energy 3.18 ± 0.02 eV   ΔE = 1.74 ± 0.02 eV
6. CC/N=[Si](/C)CN; activation energy 4.37 ± 0.02 eV   ΔE = 1.18 ± 0.02 eV


**NCCB(O)O**
1. C=C.NB(O)O; activation energy 2.08 ± 0.02 eV   ΔE = 0.08 ± 0.02 eV
2. C=CN.OBO; activation energy 2.67 ± 0.02 eV   ΔE = 1.47 ± 0.02 eV
3. C=CB(O)O.N; activation energy 2.88 ± 0.02 eV   ΔE = 0.83 ± 0.02 eV
4. CCN.O=BO; activation energy 3.33 ± 0.02 eV   ΔE = 1.32 ± 0.02 eV
5. N/C=C/B(O)O.[H][H]; activation energy 4.61 ± 0.02 eV   ΔE = 1.30 ± 0.02 eV
6. C=N.CB(O)O; activation energy 4.70 ± 0.02 eV   ΔE = 1.17 ± 0.02 eV


**C#C[C@@]1(S)O[C@H]1C**
1. C#CC(=S)C(C)O; activation energy 1.54 ± 0.02 eV   ΔE = -0.74 ± 0.02 eV
2. C=C=C(S)OC=C; activation energy 2.12 ± 0.02 eV   ΔE = -0.02 ± 0.02 eV
3. CC1OC=C=C1S; activation energy 2.45 ± 0.02 eV   ΔE = 0.18 ± 0.02 eV
4. C#CC(O)(S)C=C; activation energy 2.75 ± 0.02 eV   ΔE = -0.30 ± 0.02 eV
5. C=C1S[C@@]12O[C@H]2C; activation energy 2.80 ± 0.02 eV   ΔE = -0.19 ± 0.02 eV


**CCCCCC(C)N**
1. C=CCCCCC.N; activation energy 3.17 ± 0.02 eV   ΔE = 0.73 ± 0.02 eV
2. C/C=C\CCCC.N; activation energy 3.29 ± 0.03 eV   ΔE = 0.67 ± 0.02 eV
3. C.CCCCCC=N; activation energy 3.75 ± 0.09 eV   ΔE = 0.67 ± 0.02 eV
4. CC=N.CCCCC; activation energy 4.44 ± 0.02 eV   ΔE = 0.75 ± 0.02 eV
5. C.CCCC/C=C/N; activation energy 4.76 ± 0.02 eV   ΔE = 0.75 ± 0.02 eV


**CC(=O)NCC(N)C(C)C**
1. C=C=O.CC(C)C(N)CN; activation energy 3.34 ± 0.03 eV   ΔE = 1.90 ± 0.03 eV
2. C.CC(C)C(N)CN=C=O; activation energy 3.79 ± 0.03 eV   ΔE = 0.74 ± 0.03 eV
3. CC(=O)NCC=N.CCC; activation energy 4.50 ± 0.03 eV   ΔE = 0.82 ± 0.03 eV
4. CC(=O)N/C=C\N.CCC; activation energy 4.85 ± 0.03 eV   ΔE = 0.83 ± 0.03 eV
5. C=NC(C)=O.CC(C)CN; activation energy 5.11 ± 0.03 eV   ΔE = 1.56 ± 0.03 eV


**C=C(C)C(F)(C=O)C(F)=S**
1. C=C1C[C@@H](O)[C@]1(F)C(F)=S; activation energy 2.56 ± 0.03 eV   ΔE = 0.37 ± 0.03 eV
2. C=C1CS[C@@H](F)[C@]1(F)C=O; activation energy 2.58 ± 0.09 eV   ΔE = -0.52 ± 0.03 eV
3. C=C1C[C@@H](O)[C@@]1(F)C(F)=S; activation energy 2.64 ± 0.03 eV   ΔE = 0.35 ± 0.03 eV
4. C=C1CS[C@@H](F)[C@@]1(F)C=O; activation energy 2.71 ± 0.09 eV   ΔE = -0.50 ± 0.03 eV
5. C#CC.O/C=C(/F)C(F)=S; activation energy 2.77 ± 0.03 eV   ΔE = 1.42 ± 0.03 eV
6. C=C=C.O/C=C(/F)C(F)=S; activation energy 2.82 ± 0.03 eV   ΔE = 1.48 ± 0.03 eV
7. C=C=C.O/C=C(\F)C(F)=S; activation energy 2.82 ± 0.03 eV   ΔE = 1.55 ± 0.03 eV
8. C=C(C)C(=C=O)C(F)=S.F; activation energy 3.14 ± 0.09 eV   ΔE = -0.13 ± 0.03 eV
9. C=C1COCC1(F)C(F)=S; activation energy 3.32 ± 0.09 eV   ΔE = -0.01 ± 0.03 eV


**CC(N)c1cccs1**
1. C=Cc1cccs1.N; activation energy 3.17 ± 0.02 eV   ΔE = 0.61 ± 0.02 eV
2. C[C@@H]1N[C@]12CC=CS2; activation energy 3.67 ± 0.03 eV   ΔE = 1.29 ± 0.02 eV
3. C=CN.c1ccsc1; activation energy 3.95 ± 0.02 eV   ΔE = 1.00 ± 0.02 eV
4. CC=N.c1ccsc1; activation energy 4.28 ± 0.02 eV   ΔE = 0.87 ± 0.02 eV


**CC(=O)/[NH+]=C/N**
1. CC(=O)/N=C/[NH3+]; activation energy 2.71 ± 0.02 eV   ΔE = 1.44 ± 0.02 eV